Computed reactions, easiest found (electronic energies, gas phase; reactants and products apart; closed-shell steps only; machine-learned potential)

product, barrier, reaction energy (kcal/mol)

**F[C@]12CO[C@H]1CS2**
C=COCC(F)=S	55.1 ± 0.6	-6.0 ± 0.5
OCC1(F)C=CS1	68.7 ± 0.5	-7.5 ± 0.5
FC[C@]12O[C@H]1CS2	74.5 ± 0.5	4.9 ± 0.5

**FC1=NCNC1**
C=NCC(=N)F	65.2 ± 0.4	7.5 ± 0.4
C=NC(F)C=N	68.7 ± 0.4	15.0 ± 0.4
C=NC/N=C/F	79.5 ± 0.4	16.9 ± 0.4

**CN1CC(CN)C1**
C=CCN.C=NC	61.3 ± 2.1	14.2 ± 0.5
CN1CCC(N)C1	104.1 ± 0.5	-20.9 ± 0.5
CN1CC(C=N)C1.[H][H]	104.3 ± 0.5	29.2 ± 0.5
C=N.CN1CCC1	106.5 ± 0.5	23.0 ± 0.5

**CC1=C(O)N1O.N#C/C(N)=C/Cl**
CC1(/N=C(O)/C(N)=C/Cl)N=C1O	19.6 ± 0.9	-79.2 ± 0.8